Loss of hydrogen, calculated (electronic energies, gas phase; closed-shell steps only; ±0.5 kcal/mol)

barrier in kcal/mol
- CC/N=C(\N)CC[SiH3] → CC/N=C1/CC[SiH2]N1.[H][H]: 54.8
- CC/C(CN)=C(\N)SN → C/C=C(/CN)C(=N)SN.[H][H]: 64.2
- CC1=C(N)CSCS1 → C=C1SCSCC1=N.[H][H]: 74.3
- OC1=C(S)C(Cl)CC1 → OC1=CCC(Cl)C1=S.[H][H]: 79.4
- C/N=C(/C)OC → C=NC(=C)OC.[H][H]: 88.1
- CO/C(C)=N/CO → CO/C(C)=N/C=O.[H][H]: 88.7
- CCN(C)[SiH2]O → C[C@@H]1N(C)[Si@@H]1O.[H][H]: 89.3
- OC(CCF)PF → O=C(CCF)PF.[H][H]: 90.9
- CO[C@@H](C)[C@H](O)Cl → COC(C)C(=O)Cl.[H][H]: 93.3
- CC(C)([SiH3])CN → CC(C)([SiH3])C=N.[H][H]: 102.4